Calculated reactions, lowest barriers found (gas phase, electronic energies; reactants and products apart; closed-shell steps only; machine-learned potential)

N[C@@H]1[C@H]2[C@H](Cl)[C@H](Cl)[C@@H]12
1. N=C[C@H]1C[C@H](Cl)[C@@H]1Cl; barrier 246 ± 3 kJ/mol, ΔE -72 ± 2 kJ/mol
2. NC[C@H]1C=C(Cl)[C@@H]1Cl; barrier 259 ± 2 kJ/mol, ΔE -35 ± 2 kJ/mol
3. NC(/C=C/Cl)/C=C/Cl; barrier 264 ± 9 kJ/mol, ΔE -50 ± 2 kJ/mol

NCC(=O)F.c1ccoc1
1. NC[C@]1(F)O[C@@H]2C=C[C@H]1O2; barrier 138 ± 3 kJ/mol, ΔE 56 ± 3 kJ/mol  ([4+2] cycloaddition)
2. N/C=C(\F)OC1CC=CO1; barrier 211 ± 3 kJ/mol, ΔE 84 ± 3 kJ/mol  (addition)
3. NCC(=O)[C@H]1C=CO[C@H]1F; barrier 212 ± 3 kJ/mol, ΔE 11 ± 3 kJ/mol
4. F.NCC(=O)c1ccco1; barrier 230 ± 3 kJ/mol, ΔE -5 ± 3 kJ/mol
5. O=C(F)CNC1C=CCO1; barrier 254 ± 3 kJ/mol, ΔE -12 ± 3 kJ/mol  (addition)
6. NCC(O)(F)c1ccoc1; barrier 305 ± 3 kJ/mol, ΔE -28 ± 3 kJ/mol  (addition)

CC1CCC=CS1
1. C=CC.C=CC=S; barrier 233 ± 2 kJ/mol, ΔE 179 ± 2 kJ/mol  (retro-[4+2] cycloaddition)
2. CC1=[S+][CH-]CCC1; barrier 242 ± 2 kJ/mol, ΔE 145 ± 2 kJ/mol  (hydrogen shift)
3. C=CCCCC=S; barrier 253 ± 2 kJ/mol, ΔE 99 ± 2 kJ/mol
4. C/C=C/C/C=C\S; barrier 307 ± 9 kJ/mol, ΔE 91 ± 2 kJ/mol
5. C=CCC/C=C\S; barrier 308 ± 9 kJ/mol, ΔE 101 ± 2 kJ/mol
6. C/C=C/CCC=S; barrier 315 ± 2 kJ/mol, ΔE 90 ± 2 kJ/mol
7. CCC/C=C\C=S; barrier 362 ± 9 kJ/mol, ΔE 75 ± 2 kJ/mol
8. C=CCSC(=C)C; barrier 369 ± 2 kJ/mol, ΔE 99 ± 2 kJ/mol

C#[N+][O-].O=C(F)COC(F)(F)F
1. FC(F)(F)OCC1(F)OC=NO1; barrier 75 ± 4 kJ/mol, ΔE -137 ± 4 kJ/mol  ([3+2] cycloaddition)
2. O=C(F)C(/C=N\O)OC(F)(F)F; barrier 198 ± 4 kJ/mol, ΔE -127 ± 4 kJ/mol  (addition)